Computed reactions, easiest found (gas phase, electronic energies; products apart; closed-shell steps only; machine-learned potential)

{
 "reactant": "NC(=O)C1CCCON1",
 "reactions_kcal_mol": [
  {
   "product": "N=C(O)C1CCCON1",
   "barrier": 55,
   "reaction_energy": 16,
   "error": 1,
   "type": "[1,3] hydrogen shift"
  },
  {
   "product": "N=C(CCCO)C(N)=O",
   "barrier": 59,
   "reaction_energy": -28,
   "error": 2
  },
  {
   "product": "NC(=O)C1CCC[NH+]1[O-]",
   "barrier": 62,
   "reaction_energy": 10,
   "error": 2,
   "type": "[1,2] shift of a group"
  },
  {
   "product": "N=CCCCOC(N)=O",
   "barrier": 74,
   "reaction_energy": -31,
   "error": 1
  },
  {
   "product": "NC(=O)C(=[NH2+])CCC[O-]",
   "barrier": 75,
   "reaction_energy": 31,
   "error": 1
  },
  {
   "product": "C=CCC(NO)C(N)=O",
   "barrier": 85,
   "reaction_energy": 14,
   "error": 1
  },
  {
   "product": "C1CCONC1.N=C=O",
   "barrier": 93,
   "reaction_energy": 18,
   "error": 1,
   "type": "loss of isocyanic acid"
  }
 ]
}